Computed reactions and their energies (gas phase, electronic energies; relative to separate molecules; products apart, ions in contact; machine-learned potential)

reaction, reaction energy (kcal/mol)
O=C=C(/C=C\O)C/N=C/O>>O=C/C=C(\C=O)C/N=C/O  -8 ± 1
O=C=C(/C=C\O)C/N=C/O>>O=C=C(/C=C\O)CNC=O  -13 ± 1
O=C=C(/C=C\O)C/N=C/O>>O=C1OCC=C1C/N=C/O  -33 ± 1
O=C1C=CN=N1.ONC1=CCN1>>[O-]C1=NN=C[C@H]1[C@@H]1C[NH+]=C1NO  -37 ± 1
O=C1C=CN=N1.ONC1=CCN1>>ONC1=CC=[NH+]1.[O-]c1ccn[nH]1  11 ± 2
O=C1C=CN=N1.ONC1=CCN1>>O=C1C=C=NN1.[O-]NC1=[NH+]CC1  34 ± 2
C/[O+]=C(\O)CC1CO1>>C/[O+]=C1/CC(O)CO1  -18 ± 1